Calculated relative energies of isomers, kcal/mol (gas phase, no zero-point energy; best shapes found; ±0.6 kcal/mol)

N=c1cc(N)cno1 < [NH-]c1concc1=[NH2+] < N=C1[C@H]2ON=C[C@@]12N < N=C=CO/N=C\[C]N
0.0, 22.1, 44.9, 86.1

---

CC(C)C(C)OC=O < C[C@H]1COCO[C@H]1C < COCC(C)C(C)=O
0.0, 15.7, 18.8